Computed reactions, easiest found (electronic energies, gas phase; reactants and products apart; closed-shell steps only; machine-learned potential)

**C=C=C=CNC.OC(Cl)=C=S**

| product | barrier (kcal/mol) | reaction energy (kcal/mol) |
|---|---|---|
| CC#CC(NC)[S+]=C=C([O-])Cl | 3 ± 1 | -23 ± 1 |
| C/[NH+]=C\C#CC/C([S-])=C(\O)Cl | 4 ± 1 | -18 ± 2 |

**S=C=C1COCN(C(=S)S)S1**

| product | barrier (kcal/mol) | reaction energy (kcal/mol) |
|---|---|---|
| S=C1COC/N=C(/S)SC1=S | 33 ± 1 | -3 ± 1 |
| S=C=C1COC[NH+](C(=S)[S-])S1 | 37 ± 1 | 19 ± 1 |
| S=C=NCOCC(=S)C(=S)S | 38 ± 1 | -9 ± 1 |
| S=C=C1COCNS1.S=C=S | 38 ± 1 | -2 ± 1 |
| S=C(C#[S+])COC/N=C(\[S-])S | 46 ± 2 | 41 ± 2 |
| S=CC(=S)CO/C=N/C(=S)S | 58 ± 1 | -3 ± 1 |
| C=NSC(=C=S)COC(=S)S | 80 ± 1 | 10 ± 1 |

**C=C1CN(CO)C(OC)O1**

| product | barrier (kcal/mol) | reaction energy (kcal/mol) |
|---|---|---|
| C=O.CO/C=N\CC(C)=O | 42 ± 1 | 13 ± 1 |
| C=C1CNC(OC)O1.C=O | 44 ± 1 | 18 ± 1 |
| CO/C=N/CO.O=C1CC1 | 62 ± 1 | 37 ± 1 |
| C=C(CN(C=O)CO)OC | 77 ± 1 | -13 ± 1 |
| C=CCN(CO)C(=O)OC | 83 ± 1 | -24 ± 1 |
| CO[C-]1[O+]=C(C)CN1CO | 88 ± 1 | 47 ± 2 |
| C[C@]12CO[C@H](O1)N(CO)C2 | 96 ± 1 | -14 ± 1 |
| COCN1C[C]OC1OC | 131 ± 1 | 55 ± 1 |

**C=C(Br)C(O)(C=O)CN**

| product | barrier (kcal/mol) | reaction energy (kcal/mol) |
|---|---|---|
| C=C(Br)/C(O)=C/O.C=N | 36 ± 1 | 28 ± 1 |
| C/C(Br)=C(\O)C=O.C=N | 44 ± 1 | 16 ± 1 |
| C=C(Br)[C@]1(O)CN[C@H]1O | 47 ± 1 | 11 ± 1 |
| Br.C#CC(O)(C=O)CN | 70 ± 1 | 33 ± 1 |
| C=C(Br)/C(C=O)=C/N.O | 75 ± 1 | -2 ± 1 |
| C=C(Br)C(=O)CN.C=O | 104 ± 1 | 20 ± 1 |

**O=C[N+]1(CF)[BH2-]C1**

| product | barrier (kcal/mol) | reaction energy (kcal/mol) |
|---|---|---|
| CBN(C=O)CF | 37 ± 1 | -45 ± 1 |
| C=O.FCN1BC1 | 44 ± 1 | 28 ± 1 |
| CN(BCF)C=O | 69 ± 1 | -37 ± 1 |
| BCN=C=O.CF | 97 ± 1 | 14 ± 1 |

**C=CNC(C)(C)OCC**

| product | barrier (kcal/mol) | reaction energy (kcal/mol) |
|---|---|---|
| C=CN=C(C)C.CCO | 55 ± 1 | 15 ± 1 |
| C=C(C)OCC.CC=N | 56 ± 1 | 16 ± 1 |
| C=C.C=CNC(C)(C)O | 72 ± 1 | 17 ± 1 |
| [CH-]=C[NH2+]C(C)(C)OCC | 73 ± 1 | 66 ± 1 |
| C[C@H]1NC(C)(C)O[C@H]1C | 84 ± 1 | -19 ± 1 |
| C=CNC(C)=O.CCC | 116 ± 2 | -11 ± 1 |